Loss of propene, calculated barrier (electronic energies, gas phase; closed-shell steps only)

barrier in eV
C=CC[N+](=C)C | C#[N+]C.C=CC | 2.46 ± 0.02
C/C=C\P(S)C(C)C | C=CC.CC(C)P=S | 2.26 ± 0.02
CC(C)OCC(O)(F)CC=S | C=CC.OCC(O)(F)CC=S | 2.82 ± 0.03
CCCOC(=S)C=O | C=CC.O=CC(=O)S | 2.03 ± 0.02
C=CC[N+](=C)C | C=CC.C=[N+]=C | 2.56 ± 0.02
CC(C)C(C)(O)C(=N)[SiH3] | C/C(O)=C(/N)[SiH3].C=CC | 2.31 ± 0.03
C=C(CCCC)C(C)C | C=C(C)C(C)C.C=CC | 2.58 ± 0.02
CCCO[Si](C)(C)C | C=CC.C[Si](C)(C)O | 3.07 ± 0.02
C=CCC(C)(C)SSCNO | C=C(C)SSCNO.C=CC | 2.64 ± 0.03
C=[N+](C)CC(C)C | C=CC.C=[N+](C)C | 1.90 ± 0.02